Loss of hydrogen chloride: 13 computed examples (gas phase, electronic energies; reactants and products apart; closed-shell steps only)

barrier, reaction energy in kcal/mol
O=CCl → Cl.[C-]#[O+]: 39.3 ± 0.2, -1.4 ± 0.2
C[C@@]1(Cl)OC[C@](N)(C(=O)Cl)S1 → C=C1OCC(N)(C(=O)Cl)S1.Cl: 33.1 ± 0.8, 17.2 ± 0.8
NC(=C=CF)C1(Cl)NP1 → Cl.NC(=C=CF)C1=NP1: 41.2 ± 0.6, 15.2 ± 0.6
NC(F)(Cl)OCCO → Cl.N=C(F)OCCO: 27.1 ± 0.6, 10.1 ± 0.6
C=C1CCC(Cl)PC1 → C=C1CCC=PC1.Cl: 50.1 ± 0.6, 17.1 ± 0.6
C=C(Cl)C(N)OCC → C#CC(N)OCC.Cl: 76.2 ± 0.6, 33.6 ± 0.6
CC#CO[C@@](C)(F)[C@@](C)(S)Cl → CC#COC(C)(F)C(C)=S.Cl: 50.3 ± 0.8, 14.2 ± 0.8
C/C(F)=C(\Cl)CCl → C=C(F)C(=C)Cl.Cl: 56.1 ± 0.5, 16.4 ± 0.5
O=C(O)OCCCl → Cl.O=C1OCCO1: 75.4 ± 0.5, 13.0 ± 0.5
CC1=C[C@@H](C)C[C@H]1Cl → CC1=CC(C)C=C1.Cl: 45.0 ± 0.6, 17.1 ± 0.6
Nc1ccccc1.O=CCl → Cl.Nc1ccccc1.[C-]#[O+]: 13.7 ± 0.7, -1.4 ± 0.7
COC=C=C(C)Cl → C=C=C=COC.Cl: 54.9 ± 0.5, 24.9 ± 0.5
CP(Cl)CCCC(C)(O)S → C/P=C/CCC(C)(O)S.Cl: 62.6 ± 0.7, 40.3 ± 0.7